Isomers, calculated energies in kcal/mol (electronic energies, gas phase; best shapes found; ±0.5 kcal/mol)

C=C/C(=N/O)OC(=O)Cl  0.0
O=C(Cl)OC1C=C1NO  37.7
O=C(Cl)OC1(NO)C=C1  40.6
OC1(Cl)ONC2(C=C2)O1  45.2

---

O=CNC(=O)CO  0.0
O=C(CO)/N=C/O  12.4
O=C/N=C(/O)CO  15.5
N=COC(=O)CO  17.0
O=CN/C(O)=C\O  17.9